Easiest reactions found, calculated (electronic energies, gas phase; reactants and products apart; closed-shell steps only)

Reactions of CO/C(Br)=C/F.FC#C[C-]1C2O[S+]12
  CO[C-](Br)C(F)C(F)=C=C1C2O[S+]12   Ea = 93 ± 4 kJ/mol   reaction energy 12 ± 10 kJ/mol  (addition)
  CO[C@@]1(Br)C(F)=C=C2SO[C@H]2[C@@H]1F   Ea = 107 ± 4 kJ/mol   reaction energy -161 ± 4 kJ/mol

---

Reactions of C=C/N=C(/F)Cl.CSC(N)F
  C=C/N=C(/F)NC(F)SC.Cl   Ea = 101 ± 3 kJ/mol   reaction energy -28 ± 3 kJ/mol
  CSC(F)NCC/N=C(/F)Cl   Ea = 230 ± 3 kJ/mol   reaction energy -63 ± 3 kJ/mol  (addition)

---

Reactions of C#CC/C=C(\O)SCCCC
  C=C1CC1C(=O)SCCCC   Ea = 165 ± 3 kJ/mol   reaction energy -69 ± 3 kJ/mol
  C#CCCC(O)=S.C=CCC   Ea = 168 ± 3 kJ/mol   reaction energy 38 ± 3 kJ/mol
  C#CCC=C=O.CCCCS   Ea = 198 ± 3 kJ/mol   reaction energy 78 ± 3 kJ/mol
  CCCCS/C(O)=C/C1C=C1   Ea = 301 ± 3 kJ/mol   reaction energy 83 ± 3 kJ/mol

---

Reactions of CC(O)C(=N)Cl.CC1ON=C1Br
  Br.C[C@@H]1ON=C1/N=C(\Cl)[C@H](C)O   Ea = 166 ± 4 kJ/mol   reaction energy -16 ± 4 kJ/mol
  C[C@@H](O)/C(Cl)=N/[C@@]1(Br)NO[C@@H]1C   Ea = 219 ± 4 kJ/mol   reaction energy -53 ± 4 kJ/mol  (addition)

---

Reactions of C=C=C=C(C)C(=S)C1O[SiH2]1
  C=C=C=C(C)C1=CO[SiH2]S1   Ea = 72 ± 3 kJ/mol   reaction energy -213 ± 3 kJ/mol  ([1,3] shift of a group)
  C=C=C=C(C)/C(S)=C/[O+]=[SiH-]   Ea = 131 ± 3 kJ/mol   reaction energy 19 ± 3 kJ/mol
  CC1=C(C2O[SiH2]2)SCC#C1   Ea = 152 ± 3 kJ/mol   reaction energy 72 ± 3 kJ/mol  (ring closure (ring of 6))
  C[C@@H]1C#CC[Si@H]2O[C@H]2C1=S   Ea = 220 ± 3 kJ/mol   reaction energy -77 ± 3 kJ/mol

---

Reactions of C/C=C(\Cl)SCC
  C=C.CCC(=S)Cl   Ea = 195 ± 2 kJ/mol   reaction energy 93 ± 2 kJ/mol  (loss of ethylene)
  C/C=C(/S)Cl.C=C   Ea = 308 ± 2 kJ/mol   reaction energy 120 ± 2 kJ/mol  (loss of ethylene)

---

Reactions of CC[C@@H](NN)[C@]1(C)CO1
  CC[C@@H](NN)[C@@H](C)C=O   Ea = 244 ± 9 kJ/mol   reaction energy -66 ± 3 kJ/mol
  C=C(CO)C(CC)NN   Ea = 250 ± 3 kJ/mol   reaction energy -24 ± 3 kJ/mol
  CC/C(NN)=C(\C)CO   Ea = 273 ± 3 kJ/mol   reaction energy -41 ± 3 kJ/mol
  CCC(=N)C1(C)CO1.N   Ea = 304 ± 3 kJ/mol   reaction energy -64 ± 3 kJ/mol  (loss of ammonia)
  CC[C@@H](NN)[C@]1(C)[CH-][OH+]1   Ea = 314 ± 3 kJ/mol   reaction energy 288 ± 3 kJ/mol  ([1,2] hydrogen shift)
  CC/C=N/N.CC1CO1   Ea = 454 ± 3 kJ/mol   reaction energy 64 ± 3 kJ/mol

---

Reactions of C[C@@]1(CF)CC[C@H]1C(O)=S
  C[C@@]1(CF)CC[C@H]1C(=O)S   Ea = 126 ± 3 kJ/mol   reaction energy -9 ± 3 kJ/mol  ([1,3] hydrogen shift)
  C=C(CF)CC/C=C(/O)S   Ea = 177 ± 3 kJ/mol   reaction energy 72 ± 3 kJ/mol
  CC1(CF)CC/C1=C(\O)S   Ea = 266 ± 3 kJ/mol   reaction energy 70 ± 3 kJ/mol  ([1,3] hydrogen shift)

---

Reactions of CCN(C)C1(C)CS1
  C=C(CS)N(C)CC   Ea = 147 ± 2 kJ/mol   reaction energy 11 ± 2 kJ/mol
  CCN(C)/C(C)=C/S   Ea = 168 ± 2 kJ/mol   reaction energy 2 ± 2 kJ/mol
  CCSC/C(C)=N\C   Ea = 290 ± 9 kJ/mol   reaction energy -24 ± 2 kJ/mol
  C=C.CNC1(C)CS1   Ea = 304 ± 2 kJ/mol   reaction energy 82 ± 2 kJ/mol  (loss of ethylene)
  CCN(C)CC(C)=S   Ea = 324 ± 9 kJ/mol   reaction energy 7 ± 2 kJ/mol

---

Reactions of CC#C/C=C(\N)C(C)(O)F
  CC=C=CC(=N)C(C)(O)F   Ea = 198 ± 3 kJ/mol   reaction energy 13 ± 3 kJ/mol  ([1,5] hydrogen shift)

---

Reactions of CC1(N)C=C=CCC1
  C=C=CCCC(C)=N   Ea = 205 ± 2 kJ/mol   reaction energy -62 ± 2 kJ/mol
  C=C=CC(C)(N)C=C   Ea = 252 ± 3 kJ/mol   reaction energy -24 ± 2 kJ/mol
  CC1([NH3+])C=C=CC[CH-]1   Ea = 284 ± 2 kJ/mol   reaction energy 257 ± 2 kJ/mol  ([1,3] hydrogen shift)
  C=C1C=C=CCC1.N   Ea = 323 ± 2 kJ/mol   reaction energy 60 ± 2 kJ/mol  (loss of ammonia)

---

Reactions of C=C(/C=C/CCC)CN
  C=C=CCCCC.C=N   Ea = 279 ± 3 kJ/mol   reaction energy 159 ± 3 kJ/mol
  CCCC/C=C1/CC1N   Ea = 287 ± 9 kJ/mol   reaction energy 88 ± 3 kJ/mol